Computed reactions and barriers (electronic energies, gas phase; reactants and products apart; ±0.7 kcal/mol)

Cl[SiH2:1]C1CO1.c1c[cH:3][nH][cH:2]1>>Cl[Si@H:1]([C@@H]1CO1)[C@@H:3]1C=C[CH2:2]N1
broken Si1-H4; formed Si1-C3, H4-C2
energy change -1.7 kcal/mol; activation energy 35.4 kcal/mol

Cl[SiH2:1]C1CO1.c1c[cH:2][cH:3][nH]1>>Cl[Si@H:1]([C@@H]1CO1)[C@H:2]1C=CN[CH2:3]1
broken Si1-H4; formed Si1-C2, H4-C3
energy change -6.1 kcal/mol; activation energy 55.5 kcal/mol

Cl[SiH2]C1O[CH2:1]1.c1c[cH:3][nH][cH:2]1>>Cl[SiH2][C@H]1O[C@H:1]1[C@H:3]1C=C[CH2:2]N1
broken C1-H4; formed C1-C3, H4-C2
energy change 2.6 kcal/mol; activation energy 70.4 kcal/mol

* * *

O[SiH2:1]Cl.c1c[cH:3][nH][cH:2]1>>O[Si@@H:1](Cl)[C@@H:3]1C=C[CH2:2]N1
broken Si1-H4; formed Si1-C3, H4-C2
energy change -3.7 kcal/mol; activation energy 34.6 kcal/mol

Cl[SiH2][OH:1].c1c[cH:2][cH:3][nH]1>>Cl[SiH2][O:1][CH:2]1C=CN[CH2:3]1
broken O1-H4; formed O1-C2, H4-C3
energy change 9.1 kcal/mol; activation energy 38.6 kcal/mol

Cl[SiH2][OH:1].c1c[cH:2][cH:3][nH]1>>Cl[SiH2][O:1][CH:3]1NC=C[CH2:2]1
broken O1-H4; formed O1-C3, H4-C2
energy change 5.2 kcal/mol; activation energy 39.9 kcal/mol

O[SiH2:1]Cl.c1cc[nH:2]c1>>O[SiH:1](Cl)[n:2]1cccc1.[H:3][H:4]
broken Si1-H3, N2-H4; formed Si1-N2, H3-H4
energy change -12.8 kcal/mol; activation energy 51.0 kcal/mol

* * *

F[SiH2:1]Cl.c1c[cH:3][nH][cH:2]1>>F[Si@@H:1](Cl)[C@H:2]1C=C[CH2:3]N1
broken Si1-H4; formed Si1-C2, H4-C3
energy change -2.2 kcal/mol; activation energy 36.4 kcal/mol

F[SiH2:1]Cl.c1c[cH:2][cH:3][nH]1>>F[Si@@H:1](Cl)[C@H:2]1C=CN[CH2:3]1
broken Si1-H4; formed Si1-C2, H4-C3
energy change -7.7 kcal/mol; activation energy 48.6 kcal/mol

F[SiH2:1]Cl.c1cc[nH:2]c1>>F[SiH:1](Cl)[n:2]1cccc1.[H:3][H:4]
broken Si1-H3, N2-H4; formed Si1-N2, H3-H4
energy change -10.6 kcal/mol; activation energy 51.1 kcal/mol

* * *

C[C:1]([SiH2]Cl)=[O:2].c1c[cH:4][nH][cH:3]1>>C[C@:1]1([SiH2]Cl)[O:2][C@H:3]2C=C[C@@H:4]1N2
formed C1-C4, O2-C3
energy change 10.6 kcal/mol; activation energy 26.0 kcal/mol

Cl[SiH2]C([CH3:1])=[O:2].c1c[cH:3][cH:4][nH]1>>Cl[SiH2]C(=[CH2:1])[O:2][CH:4]1NC=C[CH2:3]1
broken C1-H5; formed O2-C4, H5-C3
energy change 8.5 kcal/mol; activation energy 42.4 kcal/mol

Cl[SiH2]C([CH3:1])=[O:2].c1c[cH:3][cH:4][nH]1>>Cl[SiH2]C(=[CH2:1])[O:2][CH:3]1C=CN[CH2:4]1
broken C1-H5; formed O2-C3, H5-C4
energy change 14.4 kcal/mol; activation energy 43.9 kcal/mol

CC(=O)[SiH2:1]Cl.c1cc[nH:2]c1>>CC(=O)[SiH:1](Cl)[n:2]1cccc1.[H:3][H:4]
broken Si1-H3, N2-H4; formed Si1-N2, H3-H4
energy change -9.5 kcal/mol; activation energy 50.0 kcal/mol

C[C:1]([SiH2]Cl)=[O:2].c1c[nH:4]c[cH:3]1>>C[C@H:1]([SiH2]Cl)[O:2][C@H:3]1C=C[N:4]=C1
broken N4-H5; formed C1-H5, O2-C3
energy change 18.1 kcal/mol; activation energy 65.8 kcal/mol

* * *

NC[SiH2:1]Cl.c1c[cH:3][nH][cH:2]1>>NC[Si@@H:1](Cl)[C@@H:3]1C=C[CH2:2]N1
broken Si1-H4; formed Si1-C3, H4-C2
energy change -1.8 kcal/mol; activation energy 37.5 kcal/mol

NC[SiH2:1]Cl.c1cc[nH:2]c1>>NC[SiH:1](Cl)[n:2]1cccc1.[H:3][H:4]
broken Si1-H3, N2-H4; formed Si1-N2, H3-H4
energy change -10.3 kcal/mol; activation energy 50.0 kcal/mol

Cl[SiH2]C[NH2:1].c1c[cH:3][nH][cH:2]1>>Cl[SiH2]C[NH:1][CH:2]1C=C[CH2:3]N1
broken N1-H4; formed N1-C2, H4-C3
energy change 5.8 kcal/mol; activation energy 65.5 kcal/mol

Cl[SiH2]C[NH2:1].c1c[cH:2][cH:3][nH]1>>Cl[SiH2]C[NH:1][CH:3]1NC=C[CH2:2]1
broken N1-H4; formed N1-C3, H4-C2
energy change 3.1 kcal/mol; activation energy 66.2 kcal/mol

* * *

N#CC[SiH2:1]Cl.c1c[cH:3][nH][cH:2]1>>N#CC[Si@@H:1](Cl)[C@H:2]1C=C[CH2:3]N1
broken Si1-H4; formed Si1-C2, H4-C3
energy change -3.5 kcal/mol; activation energy 31.8 kcal/mol

Cl[SiH2]C[C:1]#[N:2].c1c[nH:4]c[cH:3]1>>Cl[SiH2]C[C:1](=[NH:2])[CH:3]1C=C[N:4]=C1
broken N4-H5; formed C1-C3, N2-H5
energy change 9.6 kcal/mol; activation energy 46.8 kcal/mol

Cl[SiH2]C[C:1]#[N:2].c1cc[nH:3]c1>>Cl[SiH2]C[C:1](=[NH:2])[n:3]1cccc1
broken N3-H4; formed C1-N3, N2-H4
energy change -8.8 kcal/mol; activation energy 60.0 kcal/mol

N#CC[SiH2:1]Cl.c1c[cH:2]c[nH]1>>N#CC[SiH:1](Cl)[c:2]1cc[nH]c1.[H:3][H:4]
broken Si1-H3, C2-H4; formed Si1-C2, H3-H4
energy change -3.8 kcal/mol; activation energy 63.3 kcal/mol

Cl[SiH2]C[C:1]#[N:2].c1c[nH:4]c[cH:3]1>>Cl[SiH2]C/[CH:1]=[N:2]/[CH:3]1C=C[N:4]=C1
broken N4-H5; formed C1-H5, N2-C3
energy change 19.9 kcal/mol; activation energy 67.7 kcal/mol